[R]CC(=O)Cl with cyclopentadiene ([4+2] cycloaddition): calculated barriers for 6 substituents R (gas phase, no zero-point energy; relative to separate molecules; lowest routes found; ±0.9 kcal/mol)

R = trifluoromethyl: C1=CCC=C1.O=C(Cl)CC(F)(F)F → FC(F)(F)C[C@]1(Cl)O[C@@H]2C=C[C@H]1C2

| R | barrier (kcal/mol) | reaction energy (kcal/mol) |
|---|---|---|
| 2-furyl | 21.0 | -5.8 |
| 4-pyridyl | 21.9 | -4.8 |
| trifluoromethyl | 22.9 | -5.6 |
| bromo | 21.1 | -7.3 |
| dimethylphosphino | 27.8 | -0.2 |
| H | 24.9 | -1.6 |